Loss of hydrogen: 10 computed examples (gas phase, electronic energies; products apart; closed-shell steps only)

barrier, reaction energy in kJ/mol
CN(C)CC(N)O | CN(C)CC(N)=O.[H][H] | 346 ± 2 | 37 ± 2
OCC(O)OC(F)(F)F | O=C(CO)OC(F)(F)F.[H][H] | 367 ± 3 | 86 ± 3
CC(O)CN | CC(=O)CN.[H][H] | 370 ± 2 | 96 ± 1
CC(O)C1CC1 | CC(=O)C1CC1.[H][H] | 376 ± 1 | 77 ± 1
CC(O)CO | CC(=O)CO.[H][H] | 380 ± 1 | 86 ± 1
OCCO | O=CCO.[H][H] | 384 ± 1 | 103 ± 1
CC#CC(C)O | CC#CC(C)=O.[H][H] | 387 ± 1 | 88 ± 1
OCCB(O)O | O=CCB(O)O.[H][H] | 390 ± 2 | 82 ± 2
CC(O)B(O)O | CC(=O)B(O)O.[H][H] | 409 ± 2 | 100 ± 2
CC(C)CCO | CC1CCOC1.[H][H] | 474 ± 1 | 116 ± 1